Calculated relative energies of isomers, kcal/mol (electronic energies, gas phase; best shapes found; machine-learned potential)

isomer,energy
CC#CC1=[NH+][B-](C)(O)OC1,0
C/C=C1\B(C)OC\C1=N/O,31 ± 1
CB1OCC(NO)=C=C1C,80 ± 1

isomer,energy
CCC(F)(CC)SS,0
CCC(C)(F)CSS,0
CCSC(F)(S)CC,9 ± 1

isomer,energy
C=NP=C=C=C=C=S,0
S=C=C=C=C1N2CP12,20 ± 1
[S-]C#CC#C[N+]1=PC1,27 ± 2

isomer,energy
C/C=C\C(=C/OC)CN,0
CC/C=C1/[C@H](OC)[C@@H]1N,20 ± 1
C/C=C\[C-]1[C@H](OC)[C@@H]1[NH3+],64 ± 1

isomer,energy
CC(S)(Cl)C=O,0
CC(O)C(=S)Cl,4 ± 1
OC/C=C(\S)Cl,13 ± 1
O[C@H]1C[C@]1(S)Cl,20 ± 1
O=CC[C-]([SH2+])Cl,64 ± 1

isomer,energy
N=C(/C=C\CS[SiH3])N=O,0
C=C/C=C(\N=O)NS[SiH3],5 ± 2
C=C=C/C(=N\O)NS[SiH3],7 ± 2
C=C/C=C(\[N-]O)N[S+]=[SiH2],30 ± 2